Loss of hydrogen fluoride, calculated barrier (gas phase, electronic energies; closed-shell steps only; machine-learned potential)

(barrier; kJ/mol)
O=C(O)/C=C/C(O)C(F)(F)F | F.O=C(O)/C=C/C(O)=C(F)F | 321 ± 3
C[C@H](N)[C@@H](O)F | C/C(N)=C/O.F | 262 ± 2
C=CC(O)F | C=CC=O.F | 178 ± 1
C=C(C(C)=O)C(C)(O)F | C=C(O)C(=C)C(C)=O.F | 188 ± 3
COC[C@H]1CC[C@H](F)C1 | COCC1C=CCC1.F | 259 ± 3
Nc1ccc(C(O)/C=C\C(F)F)cc1 | F.Nc1ccc(C(O)C=C=CF)cc1 | 314 ± 4